Calculated reactions, lowest barriers found (gas phase, electronic energies; reactants and products apart)

{
 "reactant": "BrC1=CCS1.CC1=NCC=C1",
 "reactions_kj_mol": [
  {
   "product": "CC1=C[C@@H]2CN1[C@@]1(Br)SC[C@@H]21",
   "reaction_energy": -68,
   "barrier": 104,
   "error": 3,
   "type": "[4+2] cycloaddition"
  },
  {
   "product": "C[C@@]1([C@@]2(Br)CCS2)C=CC=N1",
   "reaction_energy": -110,
   "barrier": 117,
   "error": 3,
   "type": "addition"
  },
  {
   "product": "C[C@@]1([C@H]2CS[C@@H]2Br)C=CC=N1",
   "reaction_energy": -113,
   "barrier": 132,
   "error": 3,
   "type": "addition"
  },
  {
   "product": "CC1=NC=C[C@@H]1[C@@H]1CS[C@H]1Br",
   "reaction_energy": -108,
   "barrier": 132,
   "error": 3,
   "type": "addition"
  }
 ]
}
{
 "reactant": "S=C(S)C#C[C@@H]1C[C@@H]1Cl",
 "reactions_kj_mol": [
  {
   "product": "S=C1C=C([C@@H]2C[C@@H]2Cl)S1",
   "reaction_energy": -52,
   "barrier": 212,
   "error": 9
  },
  {
   "product": "S=C1S/C1=C\\[C@@H]1C[C@@H]1Cl",
   "reaction_energy": -17,
   "barrier": 224,
   "error": 3
  },
  {
   "product": "SC1=C=C=CC(Cl)CS1",
   "reaction_energy": 26,
   "barrier": 244,
   "error": 9,
   "type": "[1,5] shift of a group"
  },
  {
   "product": "S.S=C=C=C=C1CC1Cl",
   "reaction_energy": 158,
   "barrier": 282,
   "error": 9,
   "type": "loss of hydrogen sulfide"
  },
  {
   "product": "Cl.S=C(S)C#CC1C=C1",
   "reaction_energy": 171,
   "barrier": 347,
   "error": 3,
   "type": "loss of hydrogen chloride"
  }
 ]
}
{
 "reactant": "COCC(=C=S)C(C)(C)C",
 "reactions_kj_mol": [
  {
   "product": "CC(C)(C)C1=C(S)COC1",
   "reaction_energy": -77,
   "barrier": 209,
   "error": 3
  },
  {
   "product": "C=C(C=S)C(C)(C)C.C=O",
   "reaction_energy": 36,
   "barrier": 214,
   "error": 3,
   "type": "loss of formaldehyde"
  },
  {
   "product": "C/[O+]=C\\C([S-])=C\\C(C)(C)C",
   "reaction_energy": 85,
   "barrier": 277,
   "error": 3
  },
  {
   "product": "COC1C(S)=C1C(C)(C)C",
   "reaction_energy": 89,
   "barrier": 299,
   "error": 3
  }
 ]
}
{
 "reactant": "C[C@@]1(O)O[C@@H](S)C=C1S",
 "reactions_kj_mol": [
  {
   "product": "CC(O)(O)/C(S)=C\\C=S",
   "reaction_energy": 35,
   "barrier": 167,
   "error": 3
  },
  {
   "product": "CC(=O)/C(S)=C\\C(O)S",
   "reaction_energy": 36,
   "barrier": 195,
   "error": 3
  },
  {
   "product": "CC(=O)O.S=C/C=C/S",
   "reaction_energy": 19,
   "barrier": 290,
   "error": 9,
   "type": "loss of acetic acid"
  }
 ]
}
{
 "reactant": "CO[C@@H](O)C1=C([C@H](C)Cl)C1",
 "reactions_kj_mol": [
  {
   "product": "C=O.C[C@H](Cl)[C@@H]1C/C1=C/O",
   "reaction_energy": 3,
   "barrier": 176,
   "error": 3,
   "type": "loss of formaldehyde"
  },
  {
   "product": "C=O.C[C@H](Cl)[C@H]1C/C1=C\\O",
   "reaction_energy": -3,
   "barrier": 189,
   "error": 3,
   "type": "loss of formaldehyde"
  },
  {
   "product": "CC(Cl)C1=C(C=O)C1.CO",
   "reaction_energy": 53,
   "barrier": 193,
   "error": 3,
   "type": "loss of methanol"
  },
  {
   "product": "C/C=C1C=C/1C(O)OC.Cl",
   "reaction_energy": 101,
   "barrier": 221,
   "error": 3,
   "type": "loss of hydrogen chloride"
  },
  {
   "product": "C/C=C1C=C\\1C(O)OC.Cl",
   "reaction_energy": 102,
   "barrier": 222,
   "error": 3,
   "type": "loss of hydrogen chloride"
  },
  {
   "product": "CO/C=C1C=C/1C(C)Cl.O",
   "reaction_energy": 106,
   "barrier": 334,
   "error": 3,
   "type": "loss of water"
  }
 ]
}
{
 "reactant": "CCCSOC(F)(Cl)CC",
 "reactions_kj_mol": [
  {
   "product": "C/C=C(\\F)OSCCC.Cl",
   "reaction_energy": 99,
   "barrier": 178,
   "error": 3,
   "type": "loss of hydrogen chloride"
  },
  {
   "product": "CCC(O)(F)Cl.CCC=S",
   "reaction_energy": 11,
   "barrier": 241,
   "error": 3
  },
  {
   "product": "C/C=C(\\Cl)OSCCC.F",
   "reaction_energy": 90,
   "barrier": 257,
   "error": 3,
   "type": "loss of hydrogen fluoride"
  },
  {
   "product": "CCCSOC(C)(F)CCl",
   "reaction_energy": 4,
   "barrier": 345,
   "error": 3
  }
 ]
}
{
 "reactant": "C=C(/C=C/C)N(C)C",
 "reactions_kj_mol": [
  {
   "product": "CC1C=C(N(C)C)C1",
   "reaction_energy": 24,
   "barrier": 176,
   "error": 2,
   "type": "ring closure (ring of 4)"
  },
  {
   "product": "[CH-]=C(/C=C/C)[NH+](C)C",
   "reaction_energy": 262,
   "barrier": 285,
   "error": 2,
   "type": "[1,3] hydrogen shift"
  },
  {
   "product": "C=C/C=C(\\C)N(C)C",
   "reaction_energy": -4,
   "barrier": 312,
   "error": 2,
   "type": "[1,5] hydrogen shift"
  },
  {
   "product": "C=C=CC=C.CNC",
   "reaction_energy": 154,
   "barrier": 347,
   "error": 2,
   "type": "loss of dimethylamine"
  }
 ]
}
{
 "reactant": "CN[C@]1(N)[C@@H]2C[C@H]1C(C)=N2",
 "reactions_kj_mol": [
  {
   "product": "CNC(=N)C1CC=C(C)N1",
   "reaction_energy": -131,
   "barrier": 49,
   "error": 3
  }
 ]
}
{
 "reactant": "C=C=C(C#COC)OBC",
 "reactions_kj_mol": [
  {
   "product": "C=C=C(OBC)C(C)=C=O",
   "reaction_energy": -185,
   "barrier": 198,
   "error": 9,
   "type": "[1,3] shift of a group"
  }
 ]
}
{
 "reactant": "NOC(=S)C#CF",
 "reactions_kj_mol": [
  {
   "product": "NSC(=O)C#CF",
   "reaction_energy": -162,
   "barrier": 165,
   "error": 9,
   "type": "[1,3] shift of a group"
  },
  {
   "product": "NOC(F)=C=C=S",
   "reaction_energy": -73,
   "barrier": 235,
   "error": 2,
   "type": "[1,3] shift of a group"
  }
 ]
}
{
 "reactant": "C#CSCOC",
 "reactions_kj_mol": [
  {
   "product": "COCC=C=S",
   "reaction_energy": -65,
   "barrier": 223,
   "error": 2,
   "type": "[1,3] shift of a group"
  },
  {
   "product": "[C]1CCOCS1",
   "reaction_energy": 37,
   "barrier": 270,
   "error": 2
  },
  {
   "product": "C=O.CC=C=S",
   "reaction_energy": -29,
   "barrier": 328,
   "error": 2,
   "type": "loss of formaldehyde"
  },
  {
   "product": "C.C#CSC=O",
   "reaction_energy": -20,
   "barrier": 372,
   "error": 9,
   "type": "loss of methane"
  }
 ]
}
{
 "reactant": "CCCC(F)N=O",
 "reactions_kj_mol": [
  {
   "product": "C=CC.O/N=C\\F",
   "reaction_energy": 46,
   "barrier": 198,
   "error": 9,
   "type": "loss of propene"
  },
  {
   "product": "C=CC.O/N=C/F",
   "reaction_energy": 53,
   "barrier": 201,
   "error": 2,
   "type": "loss of propene"
  },
  {
   "product": "CCC/C(F)=N\\O",
   "reaction_energy": -74,
   "barrier": 269,
   "error": 2,
   "type": "[1,3] hydrogen shift"
  },
  {
   "product": "CC/C=C/N=O.F",
   "reaction_energy": 41,
   "barrier": 282,
   "error": 2,
   "type": "loss of hydrogen fluoride"
  }
 ]
}